Easiest reactions found, calculated (electronic energies, gas phase; products apart, ions in contact; closed-shell steps only; from a machine-learned potential)

{"reactant": "COCCC#CC(C)C", "reactions_kcal_mol": [{"product": "C=CC#CC(C)C.CO", "barrier": 67.8, "reaction_energy": 15.1, "error": 0.4, "type": "loss of methanol"}, {"product": "C.CC(C)C#CCC=O", "barrier": 90.4, "reaction_energy": -0.1, "error": 2.0, "type": "loss of methane"}, {"product": "COCC/C=C1/CC1C", "barrier": 112.8, "reaction_energy": 7.6, "error": 0.4}]}

{"reactant": "O=C([O-])CCOC(F)(F)F", "reactions_kcal_mol": [{"product": "O=C1CCO1.[O-]C(F)(F)F", "barrier": 18.5, "reaction_energy": 0.8, "error": 0.7}, {"product": "C=CC(=O)O.[O-]C(F)(F)F", "barrier": 54.0, "reaction_energy": 1.1, "error": 0.7}, {"product": "F.[O-]C1=CCOC(F)(F)O1", "barrier": 72.3, "reaction_energy": 9.6, "error": 0.7, "type": "loss of hydrogen fluoride"}, {"product": "F[C-](F)F.O=CCC(=O)O", "barrier": 83.6, "reaction_energy": 39.3, "error": 0.7}]}

{"reactant": "CB(O)C(O)C1C=C1", "reactions_kcal_mol": [{"product": "CB(O)/C=C\\C=C\\O", "barrier": 31.4, "reaction_energy": -43.3, "error": 0.6}, {"product": "C1=CC1.CB(O)C=O", "barrier": 38.6, "reaction_energy": 17.6, "error": 0.6}, {"product": "CB1O[C@@H]2C[C@@H]2[C@@H]1O", "barrier": 60.3, "reaction_energy": -31.3, "error": 0.6}]}

{"reactant": "C[C@@H]1COC[C@]1(C)F", "reactions_kcal_mol": [{"product": "C=C1COCC1C.F", "barrier": 57.3, "reaction_energy": 18.3, "error": 0.6, "type": "loss of hydrogen fluoride"}, {"product": "CC1=COCC1C.F", "barrier": 59.0, "reaction_energy": 12.9, "error": 0.6, "type": "loss of hydrogen fluoride"}, {"product": "C=C(C)C(C)(F)CO", "barrier": 83.2, "reaction_energy": 7.8, "error": 0.6}, {"product": "CC(C)C(C)(F)C=O", "barrier": 92.1, "reaction_energy": -0.8, "error": 2.1}, {"product": "C[C@@H]1C[O+]2[CH-][C@]12C.F", "barrier": 95.8, "reaction_energy": 103.9, "error": 0.6, "type": "loss of hydrogen fluoride"}]}

{"reactant": "CC(N)C(=O)[O-]", "reactions_kcal_mol": [{"product": "C/C(N)=C(/[O-])O", "barrier": 57.9, "reaction_energy": 29.4, "error": 0.4, "type": "[1,3] hydrogen shift"}, {"product": "CC=N.O=[C-]O", "barrier": 59.2, "reaction_energy": 53.7, "error": 0.4}, {"product": "C=CC(=O)[O-].N", "barrier": 65.5, "reaction_energy": 10.1, "error": 0.4, "type": "loss of ammonia"}, {"product": "N[C@@H]1C[C@@]1([O-])O", "barrier": 65.7, "reaction_energy": 54.7, "error": 0.4}]}

{"reactant": "O=C(F)N(CO)OS", "reactions_kcal_mol": [{"product": "C=O.O/C(F)=N/OS", "barrier": 36.2, "reaction_energy": 35.3, "error": 0.6, "type": "loss of formaldehyde"}, {"product": "O=C(F)[NH+](CO)O[S-]", "barrier": 44.7, "reaction_energy": 41.7, "error": 0.6, "type": "[1,3] hydrogen shift"}, {"product": "OCN1OSC1(O)F", "barrier": 48.7, "reaction_energy": 24.1, "error": 0.6}, {"product": "C=O.O=C(F)NOS", "barrier": 61.0, "reaction_energy": 20.1, "error": 0.6, "type": "loss of formaldehyde"}]}